Calculated start, saddle point and product (gas phase, no zero-point energy; ±1.8 kJ/mol)

C=CCC(O)C(=O)CC(=C)C → C=C(C)/C=C1\OCCCC1O

Reactant (Å):
C 1.21 1.25 0.63
O 0.72 2.24 1.54
C 0.32 1.25 -0.62
O 0.79 1.43 -1.72
C -1.16 1.06 -0.40
C 1.18 -0.07 1.37
C 1.94 -1.19 0.73
C 2.61 -1.15 -0.42
C -1.66 -0.33 -0.74
C -3.02 -0.64 -0.21
C -0.96 -1.20 -1.48
H 2.22 1.50 0.31
H 0.89 3.10 1.16
H -1.41 1.28 0.64
H -1.70 1.78 -1.02
H 0.15 -0.37 1.53
H 1.60 0.12 2.36
H 1.94 -2.12 1.29
H 2.64 -0.26 -1.05
H 3.13 -2.02 -0.78
H -3.03 -0.60 0.88
H -3.35 -1.63 -0.52
H -3.75 0.09 -0.57
H -1.38 -2.18 -1.70
H 0.01 -0.97 -1.88

Transition state (Å), 220 kJ/mol above it:
C 1.06 1.73 0.71
O 0.16 2.57 1.41
C 0.46 1.02 -0.50
O 1.28 0.61 -1.34
C -0.85 0.52 -0.35
C 1.49 0.60 1.70
C 1.17 -0.78 1.14
C 2.03 -1.25 0.11
C -1.51 -0.45 -1.20
C -2.90 -0.84 -0.78
C -0.92 -1.03 -2.27
H 1.93 2.29 0.37
H -0.04 3.32 0.85
H 0.12 -0.59 0.61
H -1.45 0.98 0.43
H 0.92 0.77 2.61
H 2.54 0.69 1.94
H 0.88 -1.54 1.86
H 2.84 -0.66 -0.27
H 1.89 -2.24 -0.30
H -2.89 -1.26 0.23
H -3.32 -1.58 -1.45
H -3.55 0.03 -0.76
H -1.47 -1.77 -2.84
H 0.07 -0.75 -2.59

Product (Å), at -10 kJ/mol:
C 0.97 1.20 0.93
O 0.17 2.17 1.56
C 0.25 0.40 -0.12
O 1.04 -0.50 -0.77
C -1.04 0.57 -0.44
C 1.50 0.26 2.02
C 1.98 -1.06 1.39
C 2.24 -0.88 -0.09
C -1.85 -0.16 -1.43
C -3.33 0.06 -1.30
C -1.35 -0.95 -2.39
H 1.82 1.68 0.44
H -0.10 2.81 0.90
H 1.21 -1.83 1.50
H -1.57 1.30 0.15
H 0.69 0.09 2.72
H 2.31 0.77 2.55
H 2.88 -1.42 1.88
H 3.02 -0.13 -0.27
H 2.55 -1.81 -0.56
H -3.68 -0.26 -0.32
H -3.88 -0.49 -2.06
H -3.57 1.12 -1.40
H -2.03 -1.45 -3.08
H -0.29 -1.12 -2.51

Changing bonds at start, saddle and product (Å; atoms numbered as listed): C5–H14 1.09, 1.76, 3.82; O4–C8 3.41, 2.48, 1.43; C7–H14 4.16, 1.19, 1.09